Computed reactions, easiest found (gas phase, no zero-point energy; products apart; ±0.5 kcal/mol)

**C=C=NC(Cl)CC**

| product | barrier (kcal/mol) | reaction energy (kcal/mol) |
|---|---|---|
| C/C=C/Cl.CC#N | 42.6 | -6.2 |
| C=C(Cl)/N=C/CC | 47.4 | -8.5 |
| C#C/N=C/CC.Cl | 53.5 | 28.6 |
| C=C.C=C/N=C/Cl | 58.5 | 21.7 |
| CC1=NC(Cl)CC1 | 69.0 | -29.5 |